Calculated relative energies of isomers, eV (electronic energies, gas phase; best shapes found)

NC(=C=S)C=S < N=C(C=S)C=S < S=C=CNC=S < S=C=C1NC1S < [NH-]/C(C#[S+])=C/S
0.00, 0.05 ± 0.02, 0.10 ± 0.02, 1.50 ± 0.02, 2.06 ± 0.09

C=C=N/N=C(\C)CC < C=C/N=N\C(=C)CC ≈ C=C=NN/C(C)=C\C < C=C(CC)N1N=C1C
0.00, 0.37 ± 0.02, 0.37 ± 0.02, 0.72 ± 0.02

CCC(=O)/C(C)=C/C(C)Cl < CCC(=O)/C(C)=C\CCCl < CC/C(O)=C(\C)[C@H]1C[C@H]1Cl
0.00, 0.15 ± 0.03, 1.00 ± 0.03

CSC(=O)P[C@@H](N)[C@@H](C)C=O < CSC(=O)PC(N)/C(C)=C\O < CSC(=O)O/C=C(/C)C(N)P < CS/C(O)=P/[C@@H](N)[C@H](C)C=O < CS[C@]1(O)OC=C(C)[C@H](N)P1 < CS/C(O)=P/C(N)/C(C)=C\O
0.00, 0.20 ± 0.03, 0.23 ± 0.03, 0.35 ± 0.03, 0.56 ± 0.03, 0.67 ± 0.03